Calculated reactions, lowest barriers found (gas phase, electronic energies; products apart; closed-shell steps only; from a machine-learned potential)

reaction, reaction energy, barrier (kcal/mol)
C/C=C(/CCN)C(C)CC -> C=C(CC)C(C)CC.C=N | 20.7 ± 0.7 | 51.7 ± 0.7
C/C=C(/CCN)C(C)CC -> CC[C@@H](C)[C@H]1CCN[C@@H]1C | -11.3 ± 0.7 | 80.6 ± 0.7
CC(O)CC1(O)CC1 -> CCC(=O)CC(C)O | -23.3 ± 0.3 | 69.3 ± 0.3
CC(O)CC1(O)CC1 -> C/C=C/C1(O)CC1.O | 14.8 ± 0.3 | 71.5 ± 0.3
CC(O)CC1(O)CC1 -> C=CCC1(O)CC1.O | 16.6 ± 0.3 | 73.8 ± 0.3
CC(O)CC1(O)CC1 -> CC(O)C=C1CC1.O | 25.6 ± 0.3 | 83.5 ± 0.3
CC(O)CC1(O)CC1 -> CC(O)CC1=CC1.O | 38.3 ± 0.3 | 84.5 ± 0.3
CC(O)CC1(O)CC1 -> CC1(O)CC1.CC=O | 15.9 ± 0.3 | 92.3 ± 0.3
CC(O)CC1(O)CC1 -> CC(C)O.O=C1CC1 | 29.1 ± 0.3 | 100.3 ± 0.3
CC1(C)N[C@@H]2C[C@@H]21 -> CC(C)=CCC=N | -22.0 ± 0.5 | 38.0 ± 2.1
CC1(C)N[C@@H]2C[C@@H]21 -> CC1(C)C=CCN1 | -27.7 ± 0.5 | 89.2 ± 2.2